Calculated reactions, lowest barriers found (gas phase, electronic energies; products apart; ±2 kJ/mol)

From C/C=C/C(N)(S)CC

| product | reaction energy (kJ/mol) | barrier (kJ/mol) | kind |
|---|---|---|---|
| C/C=C/C([NH3+])([S-])CC | 83 | 124 | [1,3] hydrogen shift |
| CCC(=S)C(N)CC | -16 | 271 |  |
| C/C=C/C(N)=S.CC | 5 | 302 | loss of ethane |

From C=C(C)/C=N\N

| product | reaction energy (kJ/mol) | barrier (kJ/mol) | kind |
|---|---|---|---|
| CC(C)=CN=N | -1 | 125 | [1,5] hydrogen shift |
| CC1=CN(N)C1 | 95 | 284 | ring closure (ring of 4) |